Loss of ketene: 6 computed examples (electronic energies, gas phase; closed-shell steps only; ±0.6 kcal/mol)

barrier in kcal/mol
C=C(O)CC(F)(CC)CC | C=C=O.CCC(C)(F)CC | 93
C=C(O)C(Br)COC | C=C=O.COCCBr | 96
C#COC1CP(NC)O1 | C=C=O.CNP12=CC1O2 | 32
C=CC(O)(Cl)C(C)=O | C/C=C(\O)Cl.C=C=O | 74
C#COC(=O)C=C | C=C=C=O.C=C=O | 49
C#COCCCCC | C=C=O.C=CCCC | 34